Computed reactions, easiest found (gas phase, no zero-point energy; ±0.7 kcal/mol)

{
 "reactant": "C#C/C(=C\\Cl)C(=S)NC",
 "reactions_kcal_mol": [
  {
   "product": "C#CC(=C\\Cl)/C(S)=N\\C",
   "barrier": 42.9,
   "reaction_energy": 18.0,
   "type": "[1,3] hydrogen shift"
  },
  {
   "product": "CN[C@@]12SC=C=C1[C@@H]2Cl",
   "barrier": 69.7,
   "reaction_energy": 64.8
  }
 ]
}